[R]c1ccco1 with vinyl alcohol (addition): computed barriers for 8 substituents R (gas phase, electronic energies; relative to separate molecules; lowest routes found)

R = methyl: C=CO.Cc1ccco1 → C[C@H]1OC=C[C@@H]1CC=O

barrier, reaction energy (kcal/mol)
silyl: 35.1 ± 0.6, -8.6 ± 0.6
H: 36.6 ± 0.3, -13.4 ± 0.3
carbamoyl: 36.7 ± 0.8, -12.6 ± 0.8
methoxymethyl: 36.8 ± 0.4, -14.2 ± 0.4
methyl: 37.8 ± 0.4, -13.9 ± 0.4
methoxycarbonyl: 38.1 ± 0.5, -10.5 ± 0.5
fluoro: 40.2 ± 0.6, -23.9 ± 0.6
cyclopropyl: 40.9 ± 0.4, -11.5 ± 0.4